Loss of water, calculated (gas phase, electronic energies; products apart; closed-shell steps only; machine-learned potential)

(barrier, reaction energy; kJ/mol)
OCCC(O)(O)CC(F)F → O.OCC/C(O)=C/C(F)F: 295 ± 3, 86 ± 3
CC(O)(O)CC#N → CC(=O)CC#N.O: 195 ± 2, 45 ± 2
OC(O)(CCl)C(F)F → O.O/C(=C\Cl)C(F)F: 299 ± 2, 78 ± 2
COc1ccc(CC(O)O)cc1 → COc1ccc(CC=O)cc1.O: 194 ± 2, 51 ± 2
CC(O)(O)[SiH3] → CC(O)=[SiH2].O: 267 ± 2, 146 ± 1
CC(O)(O)S → CC(=O)S.O: 175 ± 1, 1 ± 2
C=C(C)C(O)(O)CCl → C=C(C)/C(O)=C/Cl.O: 273 ± 2, 55 ± 2
OC(O)Cc1ccc(C(F)(F)F)cc1 → O.O/C=C/c1ccc(C(F)(F)F)cc1: 292 ± 4, 73 ± 4
CC(C)CC(O)(O)C(N)=O → CC(C)CC(=O)C(N)=O.O: 186 ± 3, 35 ± 3
OC1C=CSC1 → O.c1ccsc1: 241 ± 2, -29 ± 2